Calculated reactions, lowest barriers found (gas phase, electronic energies; reactants and products apart; closed-shell steps only; from a machine-learned potential)

product, barrier, reaction energy (kcal/mol)

**CC(=O)[SiH3].FC1(P)C=CC1**
C=C([SiH3])O[C@H]1C[C@](F)(P)C1	36 ± 1	-17 ± 1
C=C([SiH3])O[C@@H]1CC[C@]1(F)P	38 ± 1	-20 ± 1
C=C([SiH3])O[C@@H]1CC[C@@]1(F)P	39 ± 1	-16 ± 1
CC(=O)[SiH2][C@@H]1CC[C@@]1(F)P	44 ± 1	-39 ± 1

**CC1C(=N)N(C)/C(=C/O)N1N**
CC1N=C(C=O)N(C)C1=N.N	38 ± 1	-23 ± 1
C[c-]1c(=N)n(C)c(CO)[n+]1N	73 ± 1	17 ± 1
CC1=C([NH-])[NH+](C)/C(=C/O)N1N	85 ± 1	51 ± 1

**BO[C@@]1(C)[C@H](C)[C@@H]1F**
BOC(=C)C(F)CC	68 ± 2	-11 ± 1
BO/C(C)=C(/F)CC	68 ± 1	-12 ± 1

**C=CN(N)OC.NC1=C(Cl)C1N**
CON(N)[C@@H](C)[C@@]1(Cl)C(=N)[C@@H]1N	35 ± 1	-36 ± 1

**C/C(O)=C(/C)Cl.CN(C)CO**
C[C@@H](Cl)[C@@](C)(O)OCN(C)C	50 ± 1	-19 ± 1
C[C@@H](O)[C@@](C)(Cl)OCN(C)C	61 ± 1	-20 ± 1

**CCC(=O)C(C)(C)F**
C=C(C)C(=O)CC.F	61 ± 1	15 ± 1
C/C=C(\O)C(C)(C)F	75 ± 1	11 ± 1
C=C.CC(C)(F)C=O	83 ± 1	34 ± 1
CC[C@@]1(O)C[C@@]1(C)F	83 ± 1	26 ± 1
C.C=C(F)C(=O)CC	86 ± 2	25 ± 1
CC(C)F.CC=C=O	87 ± 1	31 ± 1
C=C(C)F.CCC=O	89 ± 1	31 ± 1

**N[C@@H](C(=O)C=O)[C@H](O)F**
N/C=C(\O)C=O.O=CF	33 ± 1	1 ± 1
N[C@H]1C(=O)[C@H](O)O[C@@H]1F	44 ± 1	-4 ± 1
F.NC(C=O)C(=O)C=O	49 ± 1	13 ± 1
N/C(=C(/O)C=O)C(O)F	75 ± 1	-1 ± 1

**C#C/C(C)=C\C1(O)CN1**
CC1=C=CNCC(O)=C1	48 ± 2	-11 ± 1
C=C1OC2(C=C1C)CN2	62 ± 1	-30 ± 1